Isomers, calculated energies in kJ/mol (gas phase, no zero-point energy; best shapes found; machine-learned potential)

isomer,energy
CC1CCC=NO1,0
C/C=C/C/C=N\O,47 ± 2
C=CCC/C=N\O,55 ± 2
C/C=C/CCN=O,112 ± 2
C=CCCCN=O,120 ± 2

isomer,energy
C=C(/N=C(/C)N)/C(C)=N\N,0
CC(=N)/N=C(C)/C(C)=N\N,9 ± 3
CC(=N)N/C(C)=C(/C)N=N,16 ± 3

isomer,energy
CC1(C2=NCCC2)CS1,0
C/C(=C/S)C1=NCCC1,2 ± 3
C/C(CS)=C1/CCC=N1,11 ± 3
C=C(CS)C1=NCCC1,11 ± 3
C[C@@]1([C@@H]2CCC=N2)CS1,12 ± 3
C=C(CS)[C-]1CCC=[NH+]1,151 ± 3

isomer,energy
C=CCC(C)=C=CCC,0
CCC#C[C@@]1(C)C[C@H]1C,11 ± 2
CC/C=C1/[C@H]2[C@@H](C)[C@@]12C,64 ± 2

isomer,energy
C=NC1SCC=C1C=N,0
CN1[C@@H]2SC=C[C@@]21C=N,51 ± 3
C=N/C=C(C=N)/C=C\S,57 ± 3
C=CC(C=N)C(=S)N=C,66 ± 3
C=C[C@@]1(C=N)S[C@H]1N=C,72 ± 3
C=NC1[S+]=CC/C1=C\[NH-],231 ± 9
C1=C2[C@H]3CS[C@@H]2N3CN1,257 ± 3

isomer,energy
CCC1=CC=CCC1,0
CCC1=CCC=CC1,2 ± 1
CCC1C=CC=CC1,10 ± 1
C/C=C1\CC=CCC1,12 ± 1
CCC1(C)C=CC=C1,16 ± 1
CC[C@@]12CC=C[C@@H]1C2,51 ± 1
C=C/C=C\C(=C)CC,87 ± 1